Computed activation energies (gas phase, electronic energies; closed-shell steps only; machine-learned potential, ±0.5 kcal/mol)

Start: C=C(O)PC(C)C
→ C=CC.CC(O)=P: Ea = 51.5 kcal/mol  (loss of propene)
→ CC(=O)PC(C)C: Ea = 56.7 kcal/mol  ([1,3] hydrogen shift)
→ C/C(O)=P/C(C)C: Ea = 64.6 kcal/mol
→ C=C=PC(C)C.O: Ea = 65.3 kcal/mol  (loss of water)
→ C/C(O)=P\C(C)C: Ea = 66.3 kcal/mol  ([1,3] hydrogen shift)
→ C=C=O.CC(C)P: Ea = 79.2 kcal/mol  (loss of ketene)
→ C#CPC(C)C.O: Ea = 81.2 kcal/mol  (loss of water)

---

Start: CC1=C(Cl)C(C)OC1
→ Cc1coc(C)c1Cl.[H][H]: Ea = 56.2 kcal/mol  (loss of hydrogen)
→ C.Cc1cocc1Cl: Ea = 75.2 kcal/mol  (loss of methane)
→ C[C@@H]1CO[C@H]2C[C@@]12Cl: Ea = 86.2 kcal/mol